Computed activation energies (gas phase, electronic energies; closed-shell steps only; ±0.02 eV)

C=[C:1]1CCC[Si:2]1(C)[OH:3]>>C=[CH:1]CCC[Si:2](C)=[O:3]
broken C1–Si2, O3–H4; formed C1–H4
barrier 2.53 eV

C=C1CC[CH2:1][Si:2]1(C)[OH:3]>>C=C(CC[CH3:1])[Si:2](C)=[O:3]
broken C1–Si2, O3–H4; formed C1–H4
barrier 2.78 eV

C=C1CCC[Si:1]1([CH3:2])[OH:3]>>C=C1CCC[Si:1]1=[O:3].[CH4:2]
broken Si1–C2, O3–H4; formed C2–H4
barrier 2.85 eV

C[Si]1([OH:3])CCC[C:2]1=[CH2:1]>>C[Si@@]12CCC[C@:2]1([CH3:1])[O:3]2
broken O3–H4; formed C1–H4, C2–O3
barrier 2.86 eV

O=C1CCC1[O:3][CH2:2][NH2:1]>>O=C1CCC1[OH:3].[NH:1]=[CH2:2]
broken N1–H4, C2–O3; formed O3–H4
barrier 2.24 eV

NCO[CH:1]1[CH2:2][CH2:3][C:4]1=O>>NCO[CH:1]=[C:4]=O.[CH2:2]=[CH2:3]
broken C1–C2, C3–C4
barrier 2.45 eV

NCO[CH:1]1[CH2:2][CH2:3][C:4]1=O>>NCO[CH:1]=[CH2:2].O=[C:4]=[CH2:3]
broken C1–C4, C2–C3
barrier 2.50 eV

O=[C:3]1C(OC[NH2:1])C[CH2:2]1>>O=[C:3]1C(C[CH3:2])OC[NH:1]1
broken N1–H4, C2–C3; formed N1–C3, C2–H4
barrier 2.69 eV

N[CH2:1][O:2][CH:3]1CCC1=[O:4]>>C1C[CH:3]=C1[OH:4].N[CH:1]=[O:2]
broken C1–H5, O2–C3; formed O4–H5
barrier 2.79 eV

NCOC1C[CH2:1]C1=[O:2]>>NCOC1C[CH:1]=C1[OH:2]
broken C1–H3; formed O2–H3
barrier 3.46 eV